[R]CN(C)C=O ([1,3] shift of a group): computed barriers against R (gas phase, electronic energies; closed-shell steps only; lowest routes found; from a machine-learned potential)

R = hydroxy: CN(C=O)CO → CO/C=N/CO

R,barrier / kcal/mol,reaction energy / kcal/mol
trifluoromethoxy,73.3 ± 0.7,16.9 ± 0.7
cyano,73.4 ± 0.6,15.9 ± 0.5
trimethylsilyl,73.5 ± 0.7,17.1 ± 0.6
bromo,73.7 ± 0.5,18.9 ± 0.4
chloromethyl,73.7 ± 0.5,17.1 ± 0.5
chloro,73.7 ± 0.5,18.7 ± 0.4
isopropyl,73.8 ± 0.6,17.6 ± 0.6
ethyl,73.8 ± 0.5,17.6 ± 0.5
fluoro,74.0 ± 0.5,17.3 ± 0.4
H,74.0 ± 0.4,17.6 ± 0.3
fluoromethyl,74.3 ± 0.6,17.5 ± 0.5
formyl,74.3 ± 0.5,17.8 ± 0.5
aminomethyl,74.4 ± 0.5,18.3 ± 0.5
2-oxopropyl,74.5 ± 0.7,18.0 ± 0.7
methylthio,75.0 ± 0.5,19.0 ± 0.5
mercapto,75.1 ± 0.5,19.1 ± 0.4
hydroxy,75.2 ± 0.5,20.0 ± 0.4
silyl,75.4 ± 0.5,18.8 ± 0.4
dihydroxyboryl,77.7 ± 0.6,15.3 ± 0.6